Addition, calculated (gas phase, no zero-point energy; relative to separate molecules; closed-shell steps only; from a machine-learned potential)

barrier, reaction energy in kcal/mol
CS(=O)[SiH2]Cl.c1c[nH]cn1>>C[S+](OC1CN=CN1)[SiH-]Cl  47.7 ± 0.7  16.6 ± 0.7
C#N.O[SiH2]Cl>>N=CO[SiH2]Cl  54.0 ± 0.4  -9.0 ± 0.3
C=C(C)[SiH2]Cl.CNC>>CC(CN(C)C)[SiH2]Cl  37.3 ± 0.6  -21.2 ± 0.6
C=CC=C.Cl[SiH2]C1CC1>>C/C=C/C[SiH](Cl)C1CC1  51.6 ± 0.6  -33.1 ± 0.6
CC[SiH2]Cl.c1ccncc1>>CC[SiH](Cl)N1C=CCC=C1  48.1 ± 0.7  -16.7 ± 0.7
CC(=O)O.O=C(O)C[SiH2]Cl>>C=C(O)OC(O)(O)C[SiH2]Cl  45.3 ± 0.7  32.2 ± 0.7
C=CC(=C)OC.NC[SiH2]Cl>>C/C=C(\CC(N)[SiH2]Cl)OC  45.2 ± 0.7  -20.8 ± 0.7
C=[O+][O-].CO[SiH2]Cl>>OOCCO[SiH2]Cl  25.2 ± 0.5  -52.8 ± 0.5
Nc1ccccc1.S[SiH2]Cl>>NC1=C[C@H]([Si@H](S)Cl)C=CC1  44.7 ± 0.7  -1.3 ± 0.7
C#[N+][O-].[SiH3][SiH2]Cl>>O/N=C\[SiH]([SiH3])Cl  26.8 ± 0.5  -40.9 ± 0.4
C=CC(=C)C.C=CC[SiH2]Cl>>C=CC[SiH](Cl)C/C(C)=C/C  49.8 ± 0.7  -31.5 ± 0.7
CC(=O)O[SiH2]Cl.c1ccoc1>>C=C(O[SiH2]Cl)OC1C=COC1  52.5 ± 0.8  26.7 ± 0.8
N#Cc1ccc([SiH2]Cl)cc1.O=CO>>N#CC1(OC=O)C=CC([SiH2]Cl)=CC1  58.8 ± 0.9  24.8 ± 0.9
O=[O+][O-].OCC[SiH2]Cl>>OCC[SiH](Cl)OOO  16.8 ± 0.7  -79.7 ± 0.6
C=CC(=S)C=N.CO/N=C(/C)F>>C/C(F)=N/OCC/C=C(\S)C=N  43.1 ± 0.8  -27.1 ± 0.8